Computed barriers and reaction energies (electronic energies, gas phase; products apart)

reactant: O=[C:2](C(=S)C[NH2:1])[Cl:3]
product: O=[C:2]1C(=S)C[NH:1]1.[ClH:3]
bonds: broken N1-H4, C2-Cl3; formed N1-C2, Cl3-H4
barrier: 1.11 ± 0.02 eV
reaction energy: 0.54 ± 0.02 eV

reactant: N[CH2:1]C(C(=O)Cl)=[S:2]
product: N/[CH:1]=C(\C(=O)Cl)[SH:2]
bonds: broken C1-H3; formed S2-H3
barrier: 2.31 ± 0.09 eV
reaction energy: -0.67 ± 0.02 eV

reactant: S=[C:3](C(Cl)=[O:4])[CH2:2][NH2:1]
product: S=[C:3]=C(Cl)[OH:4].[NH:1]=[CH2:2]
bonds: broken N1-H5, C2-C3; formed O4-H5
barrier: 2.38 ± 0.02 eV
reaction energy: 2.25 ± 0.02 eV

reactant: N[CH2:1]C(=[S:2])[C:3](Cl)=[O:4]
product: N/[CH:1]=C1/[S:2][C:3]1(Cl)[OH:4]
bonds: broken C1-H5; formed S2-C3, O4-H5
barrier: 2.49 ± 0.02 eV
reaction energy: 0.93 ± 0.02 eV